Computed reactions and their energies (electronic energies, gas phase; products apart)

CCC(=O)C(=[CH2:1])[O:2][CH:3](C)[CH3:4]>>CCC(=O)C([CH3:1])=[O:2].C[CH:3]=[CH2:4]
broken O2-C3, C4-H5; formed C1-H5
ΔE = 8.9 ± 0.4 kcal/mol

CCC(=O)C(=[CH2:1])[O:2][CH:3](C)C>>CCC(=O)C([CH2:1][CH:3](C)C)=[O:2]
broken O2-C3; formed C1-C3
ΔE = -14.4 ± 0.4 kcal/mol

CC(C)O[C:2](C(=O)C[CH3:3])=[CH2:1]>>CC(C)O[CH:2]1C(=O)C[CH2:3][CH2:1]1
broken C3-H4; formed C1-C3, C2-H4
ΔE = -10.4 ± 0.4 kcal/mol

C=[C:1](C(=O)CC)[O:2][CH:3](C)C>>C=[CH:1]C(=O)CC.C[C:3](C)=[O:2]
broken C1-O2, C3-H4; formed C1-H4
ΔE = 4.3 ± 0.4 kcal/mol

---

C/C(N)=C1/[O:1][CH:2]1F>>CC(=[NH2+])/C([O-:1])=[CH:2]\F
broken O1-C2
ΔE = -8.6 ± 0.5 kcal/mol

---

C=C/C(=C(\S)[NH:2][Br:3])[CH3:1]>>C=CC(C(S)=[NH:2])=[CH2:1].[BrH:3]
broken C1-H4, N2-Br3; formed Br3-H4
ΔE = -6.2 ± 0.6 kcal/mol

C/C(C=[CH2:1])=C(\NBr)[SH:2]>>C/C(=C/[CH3:1])C(NBr)=[S:2]
broken S2-H3; formed C1-H3
ΔE = -11.0 ± 0.6 kcal/mol

C/C(C=[CH2:1])=C(/S)[NH:2][Br:3]>>C/C(=C/[CH2:1][Br:3])C(S)=[NH:2]
broken N2-Br3; formed C1-Br3
ΔE = -26.7 ± 0.6 kcal/mol

C=C/C(C)=C(\[SH:1])[NH:2]Br>>C=C/C(C)=C(\[S-:1])[NH2+:2]Br
broken S1-H3; formed N2-H3
ΔE = 23.5 ± 2.1 kcal/mol

C/C(C=[CH2:1])=C(\NBr)[SH:2]>>C/C(=C\[CH3:1])C(NBr)=[S:2]
broken S2-H3; formed C1-H3
ΔE = -11.1 ± 0.6 kcal/mol

C/C(C=[CH2:1])=[C:2](/S)NBr>>CC1=C[CH2:1][C:2]1(S)NBr
formed C1-C2
ΔE = 7.2 ± 0.6 kcal/mol